Calculated reaction energies (gas phase, electronic energies; products apart; closed-shell steps only; machine-learned potential)

Reactions of O=CC1CCCO1
→ C1COC2(C1)CO2: energy change 14.5 ± 0.3 kcal/mol
→ C=CCO/C=C\O: energy change 25.9 ± 0.3 kcal/mol
→ O/C=C1\CCCO1: energy change 7.5 ± 0.3 kcal/mol  ([1,3] hydrogen shift)
→ CCCOC=C=O: energy change 26.6 ± 0.3 kcal/mol
→ C=CCC(O)C=O: energy change 7.1 ± 0.3 kcal/mol
→ O=C1CCCCO1: energy change -21.9 ± 0.3 kcal/mol
→ O[C@@H]1[C@H]2CC[C@@H]1O2: energy change 18.6 ± 0.3 kcal/mol

---

Reactions of CC[C@@]1(C)C[C@H](SC)C1
→ C/C=C(/C)CC(C)SC: energy change -3.7 ± 0.6 kcal/mol
→ C=C(CC)CC(C)SC: energy change -1.5 ± 0.6 kcal/mol

---

Reactions of CSC/N=C1/CC1C
→ C=N[C@H]1C[C@H]1C.C=S: energy change 16.8 ± 0.6 kcal/mol
→ C=C(CC)/N=C\SC: energy change -24.2 ± 0.6 kcal/mol
→ C=NC1=C(C)C1.CS: energy change 33.9 ± 0.6 kcal/mol  (loss of methanethiol)
→ CSCNC1=CC1C: energy change 14.2 ± 0.6 kcal/mol  ([1,3] hydrogen shift)